Computed reactions, easiest found (gas phase, no zero-point energy; reactants and products apart; closed-shell steps only; from a machine-learned potential)

# O=CCSC(=O)Cc1ccc(Cl)cc1
  O=C(Cc1ccc(Cl)cc1)S/C=C/O   barrier 66 ± 1 kcal/mol, energy change 8 ± 1 kcal/mol
  O=CCSC(C=O)c1ccc(Cl)cc1   barrier 74 ± 1 kcal/mol, energy change 13 ± 1 kcal/mol
  C=C=O.O=C(S)Cc1ccc(Cl)cc1   barrier 75 ± 2 kcal/mol, energy change 22 ± 1 kcal/mol
  O=CCSC(=O)/C=C1/C=CC(Cl)=CC1   barrier 91 ± 1 kcal/mol, energy change 26 ± 1 kcal/mol


# CBC.ClCc1ccc[nH]1
  CB(C)C1C=C(CCl)NC1   barrier 15 ± 1 kcal/mol, energy change -9 ± 1 kcal/mol
  C.CBn1cccc1CCl   barrier 27 ± 1 kcal/mol, energy change -28 ± 1 kcal/mol


# CCC1(C)CNNS1
  C=C(CC)CNNS   barrier 67 ± 1 kcal/mol, energy change 21 ± 1 kcal/mol
  C/C=C(\C)CNNS   barrier 70 ± 1 kcal/mol, energy change 20 ± 1 kcal/mol
  C[C@@H]1CNNS[C@@H]1C   barrier 93 ± 1 kcal/mol, energy change 0 ± 1 kcal/mol
  CCC1CNNSC1   barrier 98 ± 1 kcal/mol, energy change 2 ± 1 kcal/mol


# C=CCC(=O)SCCOC
  C=CCC(O)=S.C=COC   barrier 59 ± 1 kcal/mol, energy change 24 ± 1 kcal/mol
  C=CC=C=O.COCCS   barrier 63 ± 1 kcal/mol, energy change 32 ± 1 kcal/mol
  C=C/C=C(\O)SCCOC   barrier 68 ± 1 kcal/mol, energy change 16 ± 1 kcal/mol
  C=CC(C=O)SCCOC   barrier 74 ± 1 kcal/mol, energy change 13 ± 1 kcal/mol
  C=CCC(=O)S.C=COC   barrier 76 ± 1 kcal/mol, energy change 22 ± 1 kcal/mol
  C#C.C=C(O)SCCOC   barrier 81 ± 1 kcal/mol, energy change 59 ± 1 kcal/mol


# CC1=NC1(C)SC=N
  CC1=NC1(C)NC=S   barrier 15 ± 1 kcal/mol, energy change -9 ± 1 kcal/mol
  CC(=S)/C(C)=N\C=N   barrier 42 ± 2 kcal/mol, energy change -18 ± 1 kcal/mol
  CC1=NC1C.N=C=S   barrier 46 ± 1 kcal/mol, energy change 5 ± 1 kcal/mol
  C=C1N=C1C.N=CS   barrier 53 ± 1 kcal/mol, energy change 34 ± 1 kcal/mol
  CC1=C(C)N1.N=C=S   barrier 53 ± 1 kcal/mol, energy change 35 ± 1 kcal/mol


# CC(C#N)CBr
  Br.C=C(C)C#N   barrier 62 ± 1 kcal/mol, energy change 18 ± 1 kcal/mol
  CC(C)(Br)C#N   barrier 76 ± 1 kcal/mol, energy change 1 ± 1 kcal/mol
  CC(Br)CC#N   barrier 78 ± 1 kcal/mol, energy change -2 ± 1 kcal/mol
  CC1(CBr)C=N1   barrier 83 ± 2 kcal/mol, energy change 40 ± 1 kcal/mol
  C=CC#N.CBr   barrier 85 ± 2 kcal/mol, energy change 25 ± 1 kcal/mol
  CC(=C=N)CBr   barrier 90 ± 1 kcal/mol, energy change 24 ± 1 kcal/mol
  C=CCBr.[C-]#[NH+]   barrier 100 ± 1 kcal/mol, energy change 46 ± 1 kcal/mol
  N=C1CC1CBr   barrier 115 ± 1 kcal/mol, energy change 38 ± 1 kcal/mol